Computed reactions, easiest found (gas phase, no zero-point energy; relative to separate molecules; products apart, ions in contact; closed-shell steps only; machine-learned potential)

product, barrier, reaction energy (kJ/mol)

From N=C1CC(O)CCCO1
C=C(N)OCCCC=O	164 ± 3	+53 ± 3
C=CCC(O)CC(N)=O	234 ± 3	-47 ± 3
C=C(N)OCC/C=C/O	300 ± 3	+95 ± 3
C=CCC(O)CC(=N)O	312 ± 3	+10 ± 3
NC1=CC(O)CCCO1	339 ± 3	+27 ± 3
CC(=N)OCCCC=O	366 ± 3	+3 ± 3
CCCOC(=N)CC=O	393 ± 3	+13 ± 3
CC(O)CCCOC#N	436 ± 3	+64 ± 3

---

From C=C1SCC2(CO2)OC1=O
C=C1SCC(=O)COC1=O	187 ± 3	-72 ± 3
O=C=C1COCC(=O)CS1	220 ± 3	-7 ± 3
C=C1SCC(C=O)OC1=O	228 ± 3	-67 ± 3
C=C1SC=C(CO)OC1=O	250 ± 3	-47 ± 3
C=C1SCC(=O)OCC1=O	264 ± 3	-63 ± 3

---

From CC1=C(C)NOC=N1
CC(=N)/C(C)=N\C=O	52 ± 2	-149 ± 2
CC1=NCON=C1C	176 ± 2	-34 ± 2

---

From CCC(O)CCOC
C=CC(O)CC.CO	303 ± 1	+81 ± 1
C/C=C/CCOC.O	305 ± 1	+65 ± 1
CC/C=C/COC.O	307 ± 1	+69 ± 1
CC.COCCC=O	383 ± 1	+68 ± 1
C=O.CCC(O)CC	384 ± 8	+49 ± 1
CCC=O.CCOC	392 ± 1	+64 ± 1

---

From C=C(N)C(=O)/C(C=N)=C/CC
CCC1CC(=[NH2+])C([O-])=C1C=N	130 ± 3	-28 ± 3
CC/C=C1/C(=O)C(=N)CC1N	179 ± 3	-45 ± 3
C=C(N)C1=C(C=N)C(CC)O1	188 ± 3	+78 ± 3
CC/C=C(\C=N)C(=O)C(C)=N	298 ± 3	+4 ± 3

---

From FC1N=C1CBr
FC1(CBr)C=N1	218 ± 2	+5 ± 2
FC(Br)C1=NC1	232 ± 2	+37 ± 2
C=C1C(F)N1Br	246 ± 9	+113 ± 2
F[C@@H]1N2C[C@]12Br	274 ± 9	+53 ± 2
Br/C=C1C=N/1.F	274 ± 2	+122 ± 2
Br/C=C1C=N\1.F	280 ± 2	+122 ± 2
[C-]#[N+]C(F)CBr	295 ± 2	-53 ± 2
FN1C=C1CBr	302 ± 2	+252 ± 2

---

From CN/C(N)=C/Cl.F[C@@]12C[C@]1(S)O2
C[NH+](/C(N)=C/Cl)[C-]1CC(=S)O1.F	123 ± 4	-37 ± 4

---

From CCC(CS)C(=O)COC
C=S.CC/C=C(\O)COC	185 ± 3	+144 ± 3
C=S.CC/C=C(/O)COC	190 ± 3	+149 ± 3
CC[C@@H]1CS[C@]1(O)COC	200 ± 3	+14 ± 3
C=C(O)C(CC)CS.C=O	257 ± 3	+68 ± 3
C=C.COC/C(O)=C/CS	266 ± 3	+138 ± 3
CC/C(CS)=C(/O)COC	313 ± 3	+26 ± 3
C=S.CCCC(=O)COC	346 ± 3	+107 ± 3

---

From CNN/C(C)=N\C(C)=C\F
C[N-]NC(C)=[N+]=C(C)CF	111 ± 3	+59 ± 3
CC1=N[C@@H](C)[C@H](F)N(C)N1	245 ± 9	-98 ± 3

---

From C=COC=O.CPCOC=S
CPCOC(CC=O)SC=O	156 ± 3	-74 ± 3
CC(OC=O)P(C)COC=S	212 ± 3	-130 ± 3
C=COCOP(C)COC=S	295 ± 3	-50 ± 3

---

From C=C=C(CO)NOCl
C=C=C(CO)[NH+]=O.[Cl-]	7 ± 2	-33 ± 2

---

From C/N=C/C(N)O.CSC1CC1=N
C/N=C/[C@@H](N)O[C@@]1(N)C[C@@H]1SC	174 ± 4	-94 ± 4
CS[C@@H]1C=C1NN(C)C[C@H](N)O	254 ± 4	+82 ± 4